Loss of ethylene, calculated (gas phase, electronic energies; closed-shell steps only; machine-learned potential)

(barrier; kcal/mol)
CCC1C=COCC1 → C1=CCOCC1.C=C: 68.6 ± 0.3
C=C[C@@]1(S)C(=O)C(=O)[C@@]1(F)Cl → C=C.O=C1C(=O)C(F)(Cl)C1=S: 56.5 ± 2.1
C=C(CN)C(F)CC → C/C(=C/F)CN.C=C: 62.0 ± 0.6
CCOC(O)SCC → C=C.CCSC(O)O: 71.9 ± 0.6
CCC(C)(CC)C1=NC1 → C=C.CC/C(C)=C1\CN1: 57.8 ± 0.6
CC[C@@H]1C([SiH3])=CC[C@H]1C → C=C.CC1C=C([SiH3])CC1: 61.5 ± 0.6
CCN(C(=N)P)C(N)=O → C=C.N=C(P)NC(N)=O: 85.9 ± 0.6
CCN(CC)CC1(C)CN1 → C=C.CCNCC1(C)CN1: 68.1 ± 0.7
C=C(F)C(C)N(C)CC → C=C.C=C(F)C(C)NC: 68.4 ± 0.6
C=CC(OC)C(=O)OCC → C=C.C=CC(OC)C(=O)O: 54.1 ± 0.4